Easiest reactions found, calculated (gas phase, electronic energies; products apart; closed-shell steps only; from a machine-learned potential)

# COC(C#N)/C(=C/O)N=N
* COC(C#N)/C(C=O)=N/N, energy change -9.4 ± 0.7 kcal/mol; activation energy 3.0 ± 0.7 kcal/mol
* CO[C@H]1C(=N)[C@]1(C=O)N=N, energy change 40.5 ± 0.7 kcal/mol; activation energy 63.5 ± 0.7 kcal/mol
* C=O.N=C=C/C(=C/O)N=N, energy change 31.2 ± 0.7 kcal/mol; activation energy 69.6 ± 0.7 kcal/mol

# C=C(C)NSC(CC)N[SiH3]
* CCC(C/C(C)=[NH+]\[S-])N[SiH3], energy change -3.2 ± 0.7 kcal/mol; activation energy 49.1 ± 2.1 kcal/mol
* CC[C@H]1N[SiH2]N[C@H](C)CS1, energy change -46.7 ± 0.7 kcal/mol; activation energy 59.6 ± 0.7 kcal/mol
* CCC(N[SiH3])SN=C(C)C, energy change -8.6 ± 0.7 kcal/mol; activation energy 65.4 ± 0.7 kcal/mol
* C.C=C=NSC(CC)N[SiH3], energy change 26.1 ± 0.7 kcal/mol; activation energy 105.4 ± 0.7 kcal/mol

# COCC(C)PC
* C=C(C)PC.CO, energy change 15.1 ± 0.5 kcal/mol; activation energy 72.0 ± 0.5 kcal/mol
* CC1CP1C.CO, energy change 11.8 ± 0.5 kcal/mol; activation energy 73.0 ± 0.5 kcal/mol
* C/C=P/C.COC, energy change 24.4 ± 0.5 kcal/mol; activation energy 80.3 ± 0.5 kcal/mol
* C/C=P\C.COC, energy change 25.0 ± 0.5 kcal/mol; activation energy 81.2 ± 0.5 kcal/mol
* C=O.CPC(C)C, energy change 9.2 ± 0.5 kcal/mol; activation energy 86.8 ± 0.5 kcal/mol
* C.CPC(C)C=O, energy change -3.6 ± 0.5 kcal/mol; activation energy 90.2 ± 2.1 kcal/mol
* C.COC/C=P\C, energy change 22.2 ± 0.5 kcal/mol; activation energy 90.7 ± 2.1 kcal/mol
* CCPC(C)CO, energy change -8.1 ± 0.5 kcal/mol; activation energy 102.8 ± 2.1 kcal/mol